Computed reactions, easiest found (gas phase, electronic energies; products apart; ±0.4 kcal/mol)

From CPOCF
* C=O.CPF, Ea = 51.7 kcal/mol; reaction energy +10.2 kcal/mol  (loss of formaldehyde)
* C=P.OCF, Ea = 64.7 kcal/mol; reaction energy +37.9 kcal/mol
* CP.O=CF, Ea = 78.5 kcal/mol; reaction energy +13.8 kcal/mol